Computed reactions, easiest found (gas phase, electronic energies; products apart; closed-shell steps only; ±0.02 eV)

From CC1=NC(C)CCC1

| product | reaction energy (eV) | barrier (eV) |
|---|---|---|
| C=C.C=C(C)/N=C/C | 2.00 | 2.88 |
| C=CCCCC(C)=N | 0.85 | 2.97 |
| C.CC1=CCCC=N1 | 0.92 | 3.38 |